[1,3] hydrogen shift, calculated barrier and reaction energy (gas phase, no zero-point energy; closed-shell steps only; machine-learned potential, ±3 kJ/mol)

barrier, reaction energy in kJ/mol
C#CCC#[N+]CO>>C#CC/C=N\C=[OH+]  245  -35
CS(=O)CP(C)(C)=O>>[CH2-][S+](O)CP(C)(C)=O  218  120
CC(=O)C(O)N=O>>C=C(O)C(O)N=O  300  47
CC(C)(C)CP(C)(C)=O>>CC(C)(C)C=P(C)(C)O  253  161
C#CCP(C)(C)=O>>C#CC=P(C)(C)O  220  121
C=C1CC(C)(/N=N\CS)C1>>C=C1CC(C)(/N=[NH+]\C[S-])C1  114  70
C=N[C@@H]1NC[C@H](S)N1CN=O>>C=N[C@@H]1NC[C@H](S)N1/C=N/O  243  -101
CC(=O)NCP(C)(C)=O>>C=P(C)(O)CNC(C)=O  249  155
OC(O)=NCC1CCO1>>O=C(O)NCC1CCO1  135  -70
Cc1cc(CO)c(N)o1>>CC1=CC(CO)C(=N)O1  330  14